Easiest calculated reactions found for C=CC(=O)CC1CC1, by partner (gas phase, electronic energies; relative to separate molecules; machine-learned potential, ±3 kJ/mol)

dimethylborane: CB(C)CCC(=O)CC1CC1, barrier 15 kJ/mol, ΔE -150 kJ/mol
phosphaethene: C1=C(CC2CC2)OPCC1, barrier 51 kJ/mol, ΔE -190 kJ/mol
diazomethane: O=C(CC1CC1)C1CN=NC1, barrier 51 kJ/mol, ΔE -151 kJ/mol
N,N-dimethylvinylamine: CN(C)C1CCC=C(CC2CC2)O1, barrier 67 kJ/mol, ΔE -120 kJ/mol
1,3-butadiene: O=C(CC1CC1)C1CC=CCC1, barrier 69 kJ/mol, ΔE -179 kJ/mol
acetic acid: CC(=O)OCCC(=O)CC1CC1, barrier 122 kJ/mol, ΔE -62 kJ/mol
phosphine: O/C(=C\CP)CC1CC1, barrier 138 kJ/mol, ΔE -63 kJ/mol